Partners for COC(=O)/C=C/C(N)=O: lowest calculated barriers found (gas phase, no zero-point energy; relative to separate molecules; products in contact; ±0.9 kcal/mol)

barrier and reaction energy in kcal/mol
formic acid → COC(O)(/C=C/C(N)=O)OC=O   17.2   9.0
nitrone → COC(=O)/C=C/C1(N)OCN(C)O1   18.0   -3.0
phosphaethene → COC1=CC(C(N)=O)CPO1   19.4   -28.7
pyridine → COC(=O)[C@@H]1[C@@H](C(N)=O)[C@@H]2C=C[C@H]1N=C2   25.0   -7.7
acetic acid → COC(=O)CC(OC(C)=O)C(N)=O   32.1   -15.5
water → CO/C(O)=C/C(O)C(N)=O   32.9   8.4
trimethylamine → COC([O-])=C=CC(N)=O.C[NH+](C)C   33.2   30.9